Calculated reactions, lowest barriers found (gas phase, no zero-point energy; products apart; ±0.02 eV)

CCC(=N)C(S)OC=O
1. CCC(=[NH2+])C([S-])OC=O; barrier 0.68 eV, reaction energy 0.65 eV  ([1,4] hydrogen shift)
2. CCC(=N)C=S.O=CO; barrier 1.26 eV, reaction energy 0.51 eV  (loss of formic acid)
3. CCC1=N[C@@H](O)O[C@@H]1S; barrier 2.23 eV, reaction energy -0.03 eV
4. CC/C(N)=C(/S)OC=O; barrier 2.68 eV, reaction energy 0.01 eV  ([1,3] hydrogen shift)

C/C(F)=C1/CC=N1
1. C=CN=C=C(C)F; barrier 1.89 eV, reaction energy 0.43 eV  (ring opening)
2. [C-]#[N+]/C(C)=C(\C)F; barrier 3.20 eV, reaction energy -0.48 eV
3. C=C=C1CC=N1.F; barrier 3.27 eV, reaction energy 1.27 eV  (loss of hydrogen fluoride)
4. C=C(F)C1=NCC1; barrier 3.35 eV, reaction energy -0.05 eV  ([1,5] hydrogen shift)
5. F[C@@H]1C[C@]12CC=N2; barrier 3.47 eV, reaction energy 0.60 eV
6. C[C@@H](F)[C@@]12CC1=N2; barrier 3.52 eV, reaction energy 1.83 eV
7. CC(F)C1=CC=N1; barrier 3.74 eV, reaction energy 1.45 eV  ([1,3] hydrogen shift)